Computed reactions and their energies (gas phase, no zero-point energy; reactants and products apart; closed-shell steps only; from a machine-learned potential)

From C=C/C=N/C.CCN1C=C1Cl

| product | reaction energy (kJ/mol) |
|---|---|
| CCN1[C@H]2C[C@@H](/C=N/C)[C@]21Cl | -247 ± 3 |


From C=CNC(/C=C/C)CC

| product | reaction energy (kJ/mol) |
|---|---|
| CC/C=C/C(C)CC=N | -28 ± 3 |
| C=C=N.CC/C=C/CC | 93 ± 3 |
| CC=C=CCC.CC=N | 109 ± 3 |


From O=CC1=CN(O)CC1

| product | reaction energy (kJ/mol) |
|---|---|
| O.O=CC1=CCN=C1 | -105 ± 2 |
| O=CC1(/C=N/O)CC1 | 44 ± 2 |
| O.O=CC1=C=NCC1 | 175 ± 9 |
| C=C(C=O)/C=N\CO | -50 ± 2 |
| CC/C(C=O)=C\N=O | 76 ± 9 |


From CCN1/C(=N/C)N1C

| product | reaction energy (kJ/mol) |
|---|---|
| C=N/C(=N\CC)NC | -170 ± 2 |
| C=N/C(=N\C)NCC | -169 ± 2 |
| C=C.CNC1=NN1C | 110 ± 2 |


From C=C=CC(C)(C)CCCC

| product | reaction energy (kJ/mol) |
|---|---|
| C#CC.CCCC=C(C)C | 93 ± 2 |


From O=C=C=C1C=CC(O)N1Cl

| product | reaction energy (kJ/mol) |
|---|---|
| O=C=C1/C(=N\Cl)C1/C=C/O | 123 ± 3 |
| O=C=CC(/C=C\C=O)=N\Cl | -32 ± 3 |
| O=C=C1/C(=N\Cl)C1/C=C\O | 122 ± 3 |
| [O-]C#CC1=CCC(O)=[N+]1Cl | 96 ± 3 |
| O=C=C=C(/C=C\C=O)NCl | 54 ± 3 |
| O=C=C=C1C[C@H]2O[C@H]2N1Cl | 67 ± 3 |